Loss of hydrogen chloride: 22 computed examples (electronic energies, gas phase; products apart; closed-shell steps only; ±0.6 kcal/mol)

reaction energy, barrier in kcal/mol
C/C=C/CCl | C=CC=C.Cl | +17 | 57
CC(Cl)(CCP)PNN | C/C(=C\CP)PNN.Cl | +19 | 52
Cl[C@@]12NC[C@@H]1CO2 | C1N=C2OCC12.Cl | +46 | 54
CC(Cl)(CCP)PNN | C/C(CCP)=P/NN.Cl | +15 | 51
O=C(Cl)C(Cl)(CO)CCl | Cl.O=C(Cl)/C(=C/Cl)CO | +13 | 62
CP(C)CC(=O)Cl | CP1CC(=O)C1.Cl | +21 | 67
OCSSN[C@@H](Cl)[C@@](O)(S)Cl | Cl.OCSS/N=C\C(O)(S)Cl | +20 | 30
COCC/C=C/CCl | C=C/C=C\COC.Cl | +17 | 57
C=CC(Cl)(CBr)SC | C=C=C(CBr)SC.Cl | +26 | 50
[SiH3]C/C=C\CCl | C=C/C=C\[SiH3].Cl | +15 | 44
COC(OC)C(C)(N)Cl | COC(OC)C(C)=N.Cl | +18 | 30
N[C@@H]1C=COC[C@@]1(N)Cl | Cl.N=C1COC=CC1N | +19 | 32
C[C@@]12C[C@@H]1[C@H]2[C@H](O)Cl | C[C@@]12C[C@@H]1[C@H]2C=O.Cl | +9 | 27
O=C(Cl)CC(F)F | Cl.O=C=CC(F)F | +28 | 49
N#CC(F)(Cl)CCC1=CS1 | Cl.N#C/C(F)=C/CC1=CS1 | +15 | 64
CC(=S)OC(C)(F)Cl | C=C(F)OC(C)=S.Cl | +21 | 48
CN(C)CC(=O)Cl | CN(C)C=C=O.Cl | +34 | 47
C/C=C/CCl | C=C=CC.Cl | +30 | 76
CP(C)CC(=O)Cl | CP(C)C=C=O.Cl | +24 | 40
CCC/C=C/CCl | C=C/C=C/CC.Cl | +14 | 56
O=C(Cl)C(Cl)(CO)CCl | Cl.O=C(Cl)/C(=C\Cl)CO | +18 | 67
CN([C@@](C)(F)Cl)[C@@]1(C)CCO1 | C=C(F)N(C)C1(C)CCO1.Cl | +19 | 25